Loss of fluoromethane: 4 computed examples (electronic energies, gas phase; products apart; closed-shell steps only; ±0.6 kcal/mol)

reaction energy in kcal/mol
- CC/N=C(/CF)OCF → C/C=N\C(=O)CF.CF: +9
- C[SiH2]C(S)CF → CF.C[SiH2]C=S: +27
- CC1(C)NCCC1F → CC1=CCCN1.CF: +25
- CN1[C@@H](F)[C@@]1(C)P(N)N → CC1(P(N)N)C=N1.CF: +28